Calculated start, saddle point and product (electronic energies, gas phase; machine-learned potential, ±2 kJ/mol)

O=NOCCC(=O)O → O=NOC(=O)CCO

13
reactant, positions in Å
C -0.724 0.011 -0.657
O -0.796 -1.032 0.334
N -2.166 -1.175 0.781
O -2.245 -2.007 1.589
C 0.740 0.355 -0.853
C 1.404 1.035 0.331
O 2.074 2.022 0.227
O 1.220 0.448 1.530
H -1.298 0.871 -0.312
H -1.150 -0.354 -1.589
H 1.293 -0.557 -1.081
H 0.839 1.029 -1.700
H 0.634 -0.315 1.431

13
transition state, 136 kJ/mol above the reactant
C -0.690 -0.358 -0.915
O -0.802 -1.207 0.239
N -1.280 0.082 1.651
O -1.490 -0.453 2.597
C 0.689 0.297 -0.974
C 1.090 0.866 0.386
O 1.557 1.972 0.518
O 0.861 0.018 1.382
H -1.472 0.403 -0.855
H -0.883 -0.970 -1.793
H 1.433 -0.454 -1.248
H 0.703 1.087 -1.720
H 0.110 -0.952 0.765

13
product, 29 kJ/mol relative to the reactant
C -0.816 -0.636 -1.135
O -0.826 -1.796 -0.332
N 0.449 1.040 2.645
O 0.138 0.362 3.513
C 0.483 0.162 -1.036
C 0.594 0.993 0.215
O 0.886 2.152 0.265
O 0.297 0.231 1.321
H -1.668 0.011 -0.903
H -0.932 -0.980 -2.160
H 1.321 -0.536 -1.065
H 0.575 0.852 -1.873
H -0.677 -1.522 0.577

Bond lengths, start to saddle to product (Å; atoms in order): O2-N3 1.45, 1.97, 4.30; O8-H13 0.97, 1.37, 2.14; O2-H13 1.94, 1.08, 0.96; N3-O8 3.83, 2.16, 1.56